Loss of hydrogen fluoride, calculated (gas phase, electronic energies; products apart; closed-shell steps only)

(reaction energy, barrier; kcal/mol)
CCC(F)CNC | CC/C=C/NC.F | 10.5 ± 0.5 | 61.0 ± 0.5
C=CC1(F)C=C(O)N1OC | C=CC1=CC(=O)N1OC.F | -4.4 ± 0.7 | 58.1 ± 0.7
C=CCCSSCC(F)(F)F | C=CCCSSC=C(F)F.F | 29.7 ± 0.8 | 74.8 ± 0.8
FC(F)(F)CSSCCl | F.FC(F)=CSSCCl | 30.9 ± 0.6 | 74.3 ± 0.6
CC(=N)C(F)CN | CC(=N)/C=C/N.F | 4.8 ± 0.5 | 62.7 ± 0.5
C=C(S)CSC(C)(C)F | C=C(S)CSC(=C)C.F | 15.9 ± 0.6 | 53.8 ± 0.6
FCCSSCC1CC1 | C1CC(C2CC2)SS1.F | -4.0 ± 0.6 | 90.0 ± 0.7
CCNC(F)C(C)=S | CC/N=C/C(C)=S.F | 7.5 ± 0.6 | 38.3 ± 0.6
N#CCCSSCC(F)F | F.N#CCCSS/C=C\F | 21.1 ± 0.7 | 69.8 ± 0.7
C=NCC(NC)SF | C=NCC1SN1C.F | 8.4 ± 0.6 | 50.7 ± 2.1
CSCSSCC(F)F | CSCSS/C=C/F.F | 21.1 ± 0.6 | 66.2 ± 0.6
C[SiH2]C(F)C(N)N | C[SiH2]C=C(N)N.F | -4.0 ± 0.5 | 59.1 ± 0.5
FC(F)(F)CSSCCc1ccccc1 | F.FC(F)=CSSCCc1ccccc1 | 30.2 ± 1.1 | 73.8 ± 1.1
C[C@@H](NN)[C@H](N)F | CC(C=N)NN.F | 15.9 ± 0.5 | 44.1 ± 0.5
CC[C@@H]([SiH3])[C@@H](C)F | C/C=C(/[SiH3])CC.F | 12.5 ± 0.5 | 57.2 ± 0.5
C=C1O[C@@H](O)C[C@H]1F | C=C1C=CC(O)O1.F | 9.4 ± 0.6 | 61.4 ± 0.6
CO/C(N=C(C)C)=C(/F)NS | COC(=C=NS)N=C(C)C.F | 20.4 ± 0.8 | 59.6 ± 0.8
FCCSSCF | C=CSSCF.F | 12.9 ± 0.5 | 65.3 ± 0.5
O[C@@]12C[C@@H](C[C@]1(F)S)S2 | F.O[C@@]12C[C@@H](CC1=S)S2 | 5.7 ± 0.6 | 41.2 ± 0.6
CC(=O)OCSSCC(F)F | CC(=O)OCSS/C=C/F.F | 20.5 ± 0.8 | 71.9 ± 0.8
O=CCSSCC(F)F | F.O=CCSS/C=C/F | 19.5 ± 0.6 | 69.9 ± 0.6
CC(C)(F)B(N)O | C=C(C)B(N)O.F | 14.4 ± 0.5 | 54.6 ± 0.5
CC(F)(CN)CC1(C)CC1 | C/C(=C/C1(C)CC1)CN.F | 17.8 ± 0.7 | 58.6 ± 0.7
C/C(C(=O)NO)=C(\O)F | CC(=C=O)C(=O)NO.F | 7.1 ± 0.6 | 51.4 ± 0.6